Loss of ethanol, calculated reaction energy and barrier (electronic energies, gas phase; products apart; closed-shell steps only; from a machine-learned potential)

(reaction energy, barrier; kcal/mol)
- CCOC(O)(S)C(C)=N → CC(=N)C(O)=S.CCO: 5.0 ± 0.6, 35.2 ± 0.6
- CC[C@H](C)[C@@H](C)O[C@@H](C)O → CCC(C)C(C)=O.CCO: 9.5 ± 0.4, 94.0 ± 2.0
- CCOC(O)(S)C(C)=N → CC(=N)C(=O)S.CCO: 4.6 ± 0.6, 42.0 ± 0.6
- CC(C)CC(N)CCO → CC(C)CC=N.CCO: 18.4 ± 0.6, 104.3 ± 0.6